Calculated reaction energies (gas phase, electronic energies; reactants and products apart; closed-shell steps only; machine-learned potential)

reactant: ClC#C[C@:1]12CC[C@H:2]1O2
product: ClC#C[C-:1]1CC[CH:2]=[O+]1
bonds: broken C1–C2
reaction energy: +53 ± 9 kJ/mol

reactant: ClC#C[C@:1]12C[CH2:2][C@H:3]1[O:4]2
product: ClC#C[C:1]1([CH:3]=[O:4])C[CH2:2]1
bonds: broken C1–O4, C2–C3; formed C1–C2
reaction energy: -101 ± 2 kJ/mol

reactant: ClC#C[C@:1]12[CH2:2]C[C@H:3]1[O:4]2
product: ClC#C[C:1]([CH:3]1C[CH2:2]1)=[O:4]
bonds: broken C1–C2, C3–O4; formed C2–C3
reaction energy: -106 ± 2 kJ/mol

reactant: ClC#C[C@@:1]12[C@@H](C[CH2:2]1)[O:3]2
product: ClC#C[C:1]1=[CH:2]CC1[OH:3]
bonds: broken C1–O3, C2–H4; formed O3–H4
reaction energy: -58 ± 2 kJ/mol

reactant: ClC#C[C@]12C[CH2:1][C@H:2]1[O:3]2
product: ClC#CC1([OH:3])C[CH:1]=[CH:2]1
bonds: broken C1–H4, C2–O3; formed O3–H4
reaction energy: -34 ± 2 kJ/mol

reactant: CO[C:1](/C=C/c1ccc(C#N)cc1)=[O:2].N[OH:3]
product: CO[C:1](/C=C/c1ccc(C#N)cc1)([OH:2])[O:3]N
bonds: broken O3–H4; formed C1–O3, O2–H4
reaction energy: +13 ± 5 kJ/mol

reactant: CC(=[O:3])[OH:4].COC(=O)/[CH:2]=[CH:1]/C1CCC1
product: COC(=O)[CH:2]([CH2:1]C1CCC1)[O:3]C(C)=[O:4]
bonds: broken O4–H5; formed C1–H5, C2–O3
reaction energy: -51 ± 2 kJ/mol

reactant: COC(=O)/C=C\[C:1](N)=[O:2].[BrH:3]
product: COC(=O)/C=C\[C:1](N)([OH:2])[Br:3]
bonds: broken Br3–H4; formed C1–Br3, O2–H4
reaction energy: +3 ± 3 kJ/mol

reactant: COC(=O)/[CH:2]=[CH:1]\C(N)=O.[BrH:3]
product: COC(=O)[CH2:2][CH:1](C(N)=O)[Br:3]
bonds: broken Br3–H4; formed C1–Br3, C2–H4
reaction energy: -86 ± 3 kJ/mol

reactant: C=CC/[C:1](C)=[O+]/[B-:2](F)(F)[F:3]
product: C=CC[C:1](C)(O[B:2](F)F)[F:3]
bonds: broken B2–F3; formed C1–F3
reaction energy: +32 ± 3 kJ/mol

reactant: F[B-](F)(F)/[O+:2]=C(/C[CH:3]=[CH2:4])[CH3:1]
product: F[B-](F)(F)[O+:2]1C(=[CH2:1])C[CH:3]1[CH3:4]
bonds: broken C1–H5; formed O2–C3, C4–H5
reaction energy: +66 ± 3 kJ/mol

reactant: C[CH:1](C)[N:2](C)[CH2:3]C=[NH:4]
product: C(=[CH2:3])[NH2:4].C[C:1](C)=[N:2]C
bonds: broken C1–H5, N2–C3; formed N4–H5
reaction energy: +41 ± 2 kJ/mol

reactant: CC(N(C)C[CH:2]=[NH:3])[CH3:1]
product: C[C@@H]1N(C)C[C@@H:2]([NH2:3])[CH2:1]1
bonds: broken C1–H4; formed C1–C2, N3–H4
reaction energy: -62 ± 2 kJ/mol

reactant: CC(C)N(C)[CH2:1]C=[NH:2]
product: CC(C)N(C)/[CH:1]=C/[NH2:2]
bonds: broken C1–H3; formed N2–H3
reaction energy: -1 ± 2 kJ/mol

reactant: C[CH:2]([CH3:1])[N:3](C)CC=N
product: C[CH2:2][CH2:1][N:3](C)CC=N
bonds: broken C1–H4, C2–N3; formed C1–N3, C2–H4
reaction energy: +6 ± 2 kJ/mol

reactant: COC(/C=[CH:1]/OC(C)=O)=[O:2].N#[CH:3]
product: CO/C(=C/[CH:1](OC(C)=O)[C:3]#N)[OH:2]
bonds: broken C3–H4; formed C1–C3, O2–H4
reaction energy: -1 ± 4 kJ/mol

reactant: CC(C)[C:1]1(C)[CH2:2][O:3][C:4]1=N
product: CC(C)[C:1](C)=[CH2:2].N=[C:4]=[O:3]
bonds: broken C1–C4, C2–O3
reaction energy: -16 ± 3 kJ/mol

reactant: CC(C)[C:1]1(C)[CH2:2][O:3][C:4]1=N
product: CC(C)[C:1](C)=[C:4]=N.[CH2:2]=[O:3]
bonds: broken C1–C2, O3–C4
reaction energy: +145 ± 3 kJ/mol

reactant: CC(C)C1(C)C[O:1][C:2]1=[NH:3]
product: CC(C)C(C)(C[OH:1])[C:2]#[N:3]
bonds: broken O1–C2, N3–H4; formed O1–H4
reaction energy: -47 ± 3 kJ/mol

reactant: C[CH:1](C)[C:2]1(C)C(=N)O[CH2:3]1
product: C[C:1](C)=[C:2](C)C(=N)O[CH3:3]
bonds: broken C1–H4, C2–C3; formed C3–H4
reaction energy: +5 ± 3 kJ/mol